Calculated reaction energies (gas phase, electronic energies; machine-learned potential, ±0.8 kcal/mol)

C=NC(O/N=C/C)C(=C)CN

| product | reaction energy (kcal/mol) | kind |
|---|---|---|
| C=C(/C=N\CC(C)N=O)CN | +10 | [3,3] sigmatropic shift |